Easiest reactions found, calculated (gas phase, electronic energies; products apart; closed-shell steps only)

From CC(N=[N+]=[N-])c1ccccc1

| product | barrier (kcal/mol) | reaction energy (kcal/mol) | kind |
|---|---|---|---|
| C/N=C/c1ccccc1.N#N | 41 ± 2 | -48 ± 1 | loss of nitrogen |
| CC(=N)c1ccccc1.N#N | 41 ± 2 | -56 ± 1 | loss of nitrogen |
| C/C=C1/C=CC=CC1N=[N+]=[N-] | 41 ± 1 | 30 ± 1 | [3,3] sigmatropic shift |
| C/C(=N/N=N)c1ccccc1 | 61 ± 1 | 10 ± 1 | [1,4] hydrogen shift |
| C/C=N\N=N/c1ccccc1 | 62 ± 1 | 19 ± 1 | [1,4] shift of a group |
| C/N=N\N=C/c1ccccc1 | 83 ± 1 | 18 ± 1 | [1,4] shift of a group |


From CC(CF)N=[N+]=[N-]

| product | barrier (kcal/mol) | reaction energy (kcal/mol) | kind |
|---|---|---|---|
| CC(=N)CF.N#N | 41 ± 2 | -54 ± 1 | loss of nitrogen |
| C=CCF.[N-]=[N+]=N | 46 ± 1 | 22 ± 1 |  |
| C/C=C\F.[N-]=[N+]=N | 50 ± 1 | 19 ± 1 |  |


From [N-]=[N+]=NCCc1ccc(F)cc1

| product | barrier (kcal/mol) | reaction energy (kcal/mol) | kind |
|---|---|---|---|
| N#N.N=CCc1ccc(F)cc1 | 41 ± 2 | -51 ± 1 | loss of nitrogen |
| C=Cc1ccc(F)cc1.[N-]=[N+]=N | 46 ± 1 | 17 ± 1 |  |
| N=N/N=C\Cc1ccc(F)cc1 | 65 ± 1 | 13 ± 1 | [1,4] hydrogen shift |


From CC(N=[N+]=[N-])C1CC1

| product | barrier (kcal/mol) | reaction energy (kcal/mol) | kind |
|---|---|---|---|
| C/N=C/C1CC1.N#N | 42 ± 2 | -46 ± 1 | loss of nitrogen |
| CC(=N)C1CC1.N#N | 43 ± 2 | -55 ± 1 | loss of nitrogen |
| C/C=N/C1CC1.N#N | 43 ± 2 | -47 ± 1 | loss of nitrogen |
| C=CC1CC1.[N-]=[N+]=N | 44 ± 1 | 21 ± 1 |  |
| CC=C1CC1.[N-]=[N+]=N | 53 ± 1 | 30 ± 1 |  |
| C/C=C\CCN=[N+]=[N-] | 57 ± 1 | -4 ± 1 |  |
| C/C(=N/N=N)C1CC1 | 60 ± 1 | 9 ± 1 | [1,4] hydrogen shift |


From CCCCN=[N+]=[N-]

| product | barrier (kcal/mol) | reaction energy (kcal/mol) | kind |
|---|---|---|---|
| CCCC=N.N#N | 42 ± 2 | -51 ± 1 | loss of nitrogen |
| C=CCC.[N-]=[N+]=N | 45 ± 1 | 19 ± 1 |  |
| CCC/C=N\N=N | 62 ± 1 | 12 ± 1 | [1,4] hydrogen shift |


From CC(=O)CNC(=O)CN

| product | barrier (kcal/mol) | reaction energy (kcal/mol) | kind |
|---|---|---|---|
| CC1(O)CN=C(CN)O1 | 46 ± 1 | 9 ± 1 |  |
| CC1(O)CN1C(=O)CN | 56 ± 1 | 31 ± 1 |  |
| CC(=O)CN/C(O)=C\N | 69 ± 1 | 26 ± 1 | [1,3] hydrogen shift |
| C/C(O)=C\NC(=O)CN | 69 ± 1 | 11 ± 1 | [1,3] hydrogen shift |
| C=C(O)CNC(=O)CN | 73 ± 1 | 11 ± 1 | [1,3] hydrogen shift |
| C.NCC(=O)NC=C=O | 92 ± 1 | 31 ± 1 | loss of methane |


From CSCNC(=O)CN

| product | barrier (kcal/mol) | reaction energy (kcal/mol) | kind |
|---|---|---|---|
| CSC/N=C(/O)CN | 52 ± 1 | 18 ± 1 | [1,3] hydrogen shift |
| C=NC(=O)CN.CS | 60 ± 1 | 35 ± 1 | loss of methanethiol |
| NCSCC(=O)CN | 77 ± 1 | 17 ± 1 |  |
| CSC[NH2+]/C([O-])=C\N | 82 ± 1 | 42 ± 1 | [1,3] hydrogen shift |
| CN.CSCN=C=O | 93 ± 1 | 23 ± 1 | loss of methylamine |
| CCSNC(=O)CN | 108 ± 1 | 6 ± 1 |  |


From CC(=O)C(N)C(=O)NCC(=O)O

| product | barrier (kcal/mol) | reaction energy (kcal/mol) | kind |
|---|---|---|---|
| CC(=O)[C@@H](N)[C@]1(O)NCC(=O)O1 | 38 ± 1 | 13 ± 1 |  |
| C/C(O)=C\N.O=C=NCC(=O)O | 47 ± 1 | 35 ± 1 |  |
| C[C@@]1(O)[C@@H](N)C(=O)N1CC(=O)O | 53 ± 1 | 17 ± 1 |  |
| C/C(O)=C(/N)C(=O)NCC(=O)O | 71 ± 1 | 6 ± 1 | [1,3] hydrogen shift |
| C=C(O)C(N)C(=O)NCC(=O)O | 74 ± 1 | 10 ± 1 | [1,3] hydrogen shift |
| CNC(=O)C(N)C(C)=O.O=C=O | 78 ± 1 | -5 ± 1 | loss of carbon dioxide |


From CN(C)CNC(=O)C(N)CF

| product | barrier (kcal/mol) | reaction energy (kcal/mol) | kind |
|---|---|---|---|
| C[NH+](C)C/N=C(\[O-])C(N)CF | 40 ± 1 | 26 ± 1 | [1,3] hydrogen shift |
| CN(C)C[NH2+][C@@]1([O-])N[C@H]1CF | 68 ± 1 | 57 ± 1 |  |
| CN(C)CN=C=O.NCCF | 92 ± 1 | 19 ± 1 |  |


From C#CC(N)C(=O)NC

| product | barrier (kcal/mol) | reaction energy (kcal/mol) | kind |
|---|---|---|---|
| C=C=CN.CN=C=O | 56 ± 1 | 16 ± 1 |  |
| C#C/C(N)=C(/O)NC | 66 ± 1 | 13 ± 1 | [1,3] hydrogen shift |
| CNc1occc1N | 69 ± 1 | -13 ± 1 |  |
| CNC1OC=C=C1N | 73 ± 1 | 33 ± 1 |  |
| CN1CC=C(N)C1=O | 90 ± 1 | -39 ± 1 |  |


From N#Cc1ccc(CNC(=O)C(N)C=O)cc1

| product | barrier (kcal/mol) | reaction energy (kcal/mol) | kind |
|---|---|---|---|
| C=O.N#Cc1ccc(C/N=C(\[O-])C=[NH2+])cc1 | 85 ± 1 | 56 ± 1 | loss of formaldehyde |


From CC(=O)C(N)C(=O)NCP(C)C

| product | barrier (kcal/mol) | reaction energy (kcal/mol) | kind |
|---|---|---|---|
| C=C=O.CP(C)CN/C(O)=C\N | 60 ± 1 | 59 ± 1 | loss of ketene |